Isomers, calculated energies in kcal/mol (gas phase, electronic energies; best shapes found; ±0.6 kcal/mol)

isomer,energy
CNC(=O)CC(=O)Cl,0.0
COC(=N)CC(=O)Cl,17.7
COC(=N)/C=C(\O)Cl,24.5
COC1=NC(O)(Cl)C1,38.7

---

isomer,energy
CC=C=NCC(C)=O,0.0
C=C(O)/C=N\C=C/C,2.7
CC=C=N/C=C(\C)O,6.2
CC#C/N=C/C(C)O,16.5

---

isomer,energy
CC(C)=NC(=O)/C=C/N,0.0
CC1COC(/C=C/N)=N1,2.7
CC(C=O)/N=C/C=C/N,19.0
CC1COC(=C=CN)N1,37.6
NC/C=C1/OCC2CN12,39.4
C[C@@H]1COC2=C[C@@H](N)N21,42.9

---

isomer,energy
COC(=N)/C=C/C=N,0.0
COC1(N)C=CC=N1,1.1
COC(N)=C=CC=N,27.3
C#CC(N)(N=C)OC,40.6
COC(N)=C=C=CN,41.2